Calculated reaction energies (gas phase, no zero-point energy; reactants and products apart; closed-shell steps only; from a machine-learned potential)

reaction, reaction energy (kcal/mol)
C=C1CSCC1Cl>>C=C1C=CSC1.Cl  11 ± 1
C=C1CSCC1Cl>>Cl[C@@]12CSC[C@@H]1C2  5 ± 1
C=C1CSCC1Cl>>C=C(C)C(Cl)C=S  16 ± 1
C=C1CSCC1Cl>>C=C(Cl)C(=C)CS  16 ± 1
C=C1CSCC1Cl>>CC1(Cl)C=CSC1  -6 ± 1
C=C=N[C@@]1(SC)CO[C@@H]1C>>CC#N.CSC1=C(C)OC1  -9 ± 1
C=C=N[C@@]1(SC)CO[C@@H]1C>>CC#N.CSC1=COC1C  -6 ± 1
C=C=N[C@@]1(SC)CO[C@@H]1C>>C=C/N=C1/COC1C.C=S  20 ± 1
C=COC(=O)[SiH3]>>C=CO[SiH3].[C-]#[O+]  -16 ± 1
C=COC(=O)[SiH3]>>C#C.O=C(O)[SiH3]  29 ± 1
C=COC(=O)[SiH3]>>C=CO.O=C=[SiH2]  35 ± 1
C=COC(=O)[SiH3]>>C=COC(O)=[SiH2]  42 ± 1
C=CC1(C)CN1.C=CP1CC1C>>C=CP1C[C@@H](C)[C@@](C)(C=C)CN1  -55 ± 1
CC(=S)COCBr>>Br.CC1=COCS1  4 ± 1
CC(=S)COCBr>>C=C(C)S.O=CBr  4 ± 1
CC(=S)COCBr>>C/C(S)=C\OCBr  3 ± 1
CC(=S)COCBr>>C=C(S)COCBr  3 ± 1
CC(=S)COCBr>>C[C@@]1(S)CO[C@@H]1Br  2 ± 1
O=NPC=S>>O=NSC=P  -6 ± 2
O=NPC=S>>O=N/P=C/S  -7 ± 2
O=NPC=S>>O=[N+]1PC1[S-]  26 ± 2
O=NPC=S>>SC1ON=P1  -9 ± 2
O=NPC=S>>O/N=P/C=S  -12 ± 2
C[C@@H]1C[C@](C)(F)CN1>>CC1=CC(C)NC1.F  16 ± 1
C[C@@H]1C[C@](C)(F)CN1>>C=C1CNC(C)C1.F  19 ± 1
C[C@@H]1C[C@](C)(F)CN1>>C[C@@H]1CN[C@H](C)[C@@H]1F  4 ± 1
C[C@@H]1C[C@](C)(F)CN1>>C[C@@H]1C[C@]2(C)CN12.F  45 ± 1
C[C@@H]1C[C@](C)(F)CN1>>C/C=N/CC(C)(C)F  8 ± 1
C[C@@H]1C[C@](C)(F)CN1>>C.CC1(F)CC=NC1  13 ± 1
C[C@@H]1C[C@](C)(F)CN1>>C=CNCC(=C)C.F  31 ± 1
O=CC=C=CCl>>O/C=C\C#CCl  8 ± 1
O=CC=C=CCl>>C#CC(Cl)C=O  6 ± 1
O=CC=C=CCl>>OC=C=C=CCl  17 ± 1
O=CC=C=CCl>>C#C/C=C\OCl  51 ± 1
O=CC=C=CCl>>C#CC=C=O.Cl  16 ± 1